Computed activation energies (gas phase, electronic energies; relative to separate molecules; machine-learned potential)

Start: CC1NC2=C(O1)SOC2

| product | barrier (kcal/mol) |
|---|---|
| C/C=[NH+]\C1=C([O-])SOC1 | 12.7 ± 0.6 |
| C[C@@H]1N[C@@]2(CO2)C(=S)O1 | 29.6 ± 2.1 |

Start: CC#C/C=C(\O)OC(O)OC

| product | barrier (kcal/mol) |
|---|---|
| CC#CC=C=O.CO.O=CO | 31.4 ± 0.4 |
| CC#C[C@@H](C(=O)O)[C@@H](O)OC | 42.9 ± 0.4 |
| CC#C/C=C(\O)OC=O.CO | 48.2 ± 0.4 |

Start: C/C(S)=C(/N)O.FC1(F)SC1=S

| product | barrier (kcal/mol) |
|---|---|
| C/C(S)=C(\O)[NH2+]C(=S)C(F)(F)[S-] | 7.0 ± 0.8 |
| C[C@@](S)(S[C@@H]1SC1(F)F)C(=N)O | 19.1 ± 0.9 |
| CC(=S)C(N)(O)SC(F)(F)C=S | 19.2 ± 0.8 |

Start: C#CN(NC)C(C)C(C)C

| product | barrier (kcal/mol) |
|---|---|
| C=C=NC(C)C(C)C.C=N | 40.8 ± 0.7 |
| C=C=NNC.C=CC(C)C | 48.8 ± 0.7 |
| CNN1[C]CC(C)(C)C1C | 52.1 ± 0.7 |

Start: O=C/N=C/C1CN1

| product | barrier (kcal/mol) |
|---|---|
| C=[NH+]/C=C\N=C/[O-] | 38.7 ± 0.5 |
| N=C/C=C\NC=O | 55.6 ± 2.1 |

Start: C=CCCC(=O)/C=C(/C)[O-]

| product | barrier (kcal/mol) |
|---|---|
| C=CCC(C(=C)[O-])C(C)=O | 49.5 ± 0.4 |
| C=CC/C=C(\[O-])CC(C)=O | 67.8 ± 0.4 |
| C=CCCC(=O)CC(=C)[O-] | 73.4 ± 0.5 |